Reactions found by calculation (gas phase, electronic energies; machine-learned potential, ±0.7 kcal/mol)

reactant: C/N=C1/C[C@H](O)[S:1][C@@H:2]([OH:3])O1
product: C/N=C(/CC(O)[SH:1])O[CH:2]=[O:3]
bonds: broken S1-C2, O3-H4; formed S1-H4
barrier: 43 kcal/mol
reaction energy: -3 kcal/mol

reactant: C/N=C1/C[C@H](O)S[C@@H:1]([OH:2])[O:3]1
product: C/N=C(/CC(O)S[CH:1]=[O:2])[OH:3]
bonds: broken C1-O3, O2-H4; formed O3-H4
barrier: 45 kcal/mol
reaction energy: -5 kcal/mol

reactant: C/N=C1/C[C@H:1]([OH:2])[S:3][C@@H](O)O1
product: C/N=C(/C[CH:1]=[O:2])OC(O)[SH:3]
bonds: broken C1-S3, O2-H4; formed S3-H4
barrier: 51 kcal/mol
reaction energy: 10 kcal/mol